Easiest reactions found, calculated (gas phase, no zero-point energy)

**C1=NC2CN2N1**
  Cc1nc[nH]n1   Ea = 179 ± 9 kJ/mol, reaction energy -213 ± 2 kJ/mol
  C=N/C=N\C=N   Ea = 192 ± 2 kJ/mol, reaction energy -61 ± 2 kJ/mol
  CC1N=CN=N1   Ea = 321 ± 2 kJ/mol, reaction energy -88 ± 2 kJ/mol